Lowest calculated barriers found (gas phase, no zero-point energy; products apart; ±0.5 kcal/mol)

From C=NC1C=CC=C1

| product | barrier (kcal/mol) | reaction energy (kcal/mol) |
|---|---|---|
| C=NC1=CC=CC1 | 24 | -7 |
| C#N.C1=CCC=C1 | 43 | -2 |
| C1=C[C@@H]2[C@@H]3[C@H]1CN32 | 48 | 23 |